Addition, calculated (gas phase, electronic energies; relative to the pair in contact)

(barrier, reaction energy; kcal/mol)
CC(=O)C=O.[SH-]>>CC(=O)C(O)[S-]  20.3 ± 0.4  -9.8 ± 0.4
C=CC(=O)CB(O)O.C=[N+]([O-])[O-]>>O=[N+]([O-])CC/C=C(/[O-])CB(O)O  16.7 ± 0.8  -7.9 ± 0.8
CC(=O)C=O.[SH-]>>C=C([O-])C(O)S  30.3 ± 0.4  8.2 ± 0.4
CC(=O)C=O.[SH-]>>CC(O)(S)[C-]=O  46.9 ± 0.4  33.0 ± 0.5
CC(=O)C=O.[SH-]>>CC(O)([S-])C=O  21.5 ± 0.4  -9.0 ± 0.4